Loss of acetic acid, calculated barrier (gas phase, no zero-point energy; closed-shell steps only; from a machine-learned potential)

(barrier; kJ/mol)
CC(=O)O[C@@H]1CC[C@@H]1C(F)(F)F>>CC(=O)O.FC(F)(F)C1=CCC1  346 ± 4
C=CC[C@@H]1CC[C@H]1OC(C)=O>>C=CCC1C=CC1.CC(=O)O  232 ± 2
CC(=O)O[C@@H]1CC[C@H]1S>>CC(=O)O.SC1=CCC1  226 ± 3
CS[C@@H]1CC[C@H]1OC(C)=O>>CC(=O)O.CSC1C=CC1  238 ± 3
CC(=O)O[C@@H]1CC[C@@H]1C(F)(F)F>>CC(=O)O.FC(F)(F)C1C=CC1  238 ± 4
C#C[C@@H]1CC[C@H]1OC(C)=O>>C#CC1C=CC1.CC(=O)O  236 ± 2
CC(=O)OC1CCC1>>C1=CCC1.CC(=O)O  229 ± 1
CC(=O)C[C@@H]1CC[C@H]1OC(C)=O>>CC(=O)CC1=CCC1.CC(=O)O  245 ± 2
C=C(O)OC(=S)CO>>CC(=O)O.OC=C=S  240 ± 2